[R]C(Cl)CO (loss of hydrogen chloride): computed barriers for 28 substituents R (gas phase, no zero-point energy; closed-shell steps only; lowest routes found; ±0.5 kcal/mol)

R = trifluoromethoxy: OCC(Cl)OC(F)(F)F → Cl.O/C=C/OC(F)(F)F

barrier, kcal/mol
OCC(Cl)Oc1ccccc1 → Cl.O/C=C/Oc1ccccc1: 49
OCC(Cl)C1CC1 → Cl.O/C=C/C1CC1: 52
OCC(O)Cl → Cl.O/C=C/O: 54
C=C(C)C(Cl)CO → C=C(C)/C=C/O.Cl: 55
CC(C)(C)C(Cl)CO → CC(C)(C)/C=C/O.Cl: 56
C[Si](C)(C)C(Cl)CO → C[Si](C)(C)/C=C/O.Cl: 57
CC(C)C(Cl)CO → CC(C)/C=C/O.Cl: 57
C=CC(Cl)CO → C=C/C=C/O.Cl: 57
OCC(Cl)C1CCC1 → Cl.O/C=C/C1CCC1: 58
CCC(Cl)CO → CC/C=C/O.Cl: 59
CC(Cl)CO → C/C=C/O.Cl: 59
C=CCC(Cl)CO → C=CC/C=C/O.Cl: 59
CP(C)C(Cl)CO → CP(C)/C=C/O.Cl: 59
OCCC(Cl)CO → Cl.O/C=C/CCO: 59
C#CC(Cl)CO → C#C/C=C/O.Cl: 60
NC(=O)C(Cl)CO → Cl.NC(=O)/C=C/O: 62
OC[C@@H](Cl)[C@H]1CO1 → Cl.O/C=C/C1CO1: 62
OCC(Cl)CCl → Cl.O/C=C/CCl: 63
C#CCC(Cl)CO → C#CC/C=C/O.Cl: 63
O=CC(Cl)CO → Cl.O=C/C=C/O: 63
OCC(Cl)Br → Cl.O/C=C/Br: 63
OCC(Cl)OC(F)(F)F → Cl.O/C=C/OC(F)(F)F: 63
OCC(F)Cl → Cl.O/C=C/F: 64
N#CCC(Cl)CO → Cl.N#CC/C=C/O: 64
OCCCl → C=CO.Cl: 65
O=C(O)C(Cl)CO → Cl.O=C(O)/C=C/O: 67
OCC(Cl)C(F)F → Cl.O/C=C/C(F)F: 67
CS(=O)(=O)C(Cl)CO → CS(=O)(=O)/C=C/O.Cl: 68